Addition, calculated (electronic energies, gas phase; relative to the pair in contact; machine-learned potential, ±0.5 kcal/mol)

(barrier, reaction energy; kcal/mol)
- C=[NH2+].O/C=C/Cl → C=[NH+]C(Cl)CO: 41.9, -18.8
- CC#[O+].O/C=C\Br → CC(=O)C(Br)C=[OH+]: 1.0, -6.4
- C=[NH2+].O/C=C\S → C[NH2+]C(O)C=S: 25.3, -14.3
- C=[NH2+].O/C=C/Cl → C[NH2+]C(Cl)C=O: 39.2, -21.6
- CC(=O)N/C=C/O.[NH4+] → CC(=O)NCC([NH3+])O: 38.8, -8.1
- CS(=O)(=O)/C=C\O.[C-]#N → CS(=O)(=O)C(C#N)[CH-]O: 40.0, +36.1